Isomers, calculated energies in kcal/mol (gas phase, electronic energies; best shapes found; from a machine-learned potential, ±0.6 kcal/mol)

isomer,energy
Nc1nc(O)ncc1Br,0.0
Nc1nc(=O)[nH]cc1Br,2.1
N=c1[nH]c(=O)[nH]cc1Br,3.3
Nc1[nH]c(=O)ncc1Br,9.1
N=C=NC(=O)N/C=C/Br,34.4
N=C1N=C([O-])[NH+]=CC1Br,44.7

isomer,energy
C=C1NC(=O)NC1Cl,0.0
NC1(Cl)C=NC(=O)C1,14.7
CC(=N)C(Cl)N=C=O,16.0
C=C(N)C(Cl)N=C=O,19.5

isomer,energy
CN=C=NC(C)(C)O,0.0
CC(C)(O)/N=C1/CN1,23.9
C=[NH+]/[C-]=N\C(C)(C)O,57.8

isomer,energy
CC[C@@]1(N)CC[C@H](SN)[C@H]1Cl,0.0
CC[C@]1(C)NC[C@H](SN)[C@H]1Cl,4.3
CC[C@](C)(N)[C@H](Cl)C(=S)CN,7.8
C=C(SN)[C@@H](Cl)[C@@](C)(N)CC,14.2
CC[C@@]1(N)C[C@@](C)(SN)[C@H]1Cl,14.5

isomer,energy
CC(C)(C)c1cnc(O)nc1N,0.0
CC(C)(C)c1c[nH]c(=O)[nH]c1=N,0.1
CC(C)(C)c1c[nH]c(=O)nc1N,0.8
CC(C)(C)c1cnc(=O)[nH]c1N,8.7
CC(C)(C)c1coc(=N)nc1N,26.8
CC(C)(C)C1C=[NH+]C([O-])=NC1=N,38.3

isomer,energy
C=C1NC=CC=C1CS,0.0
C=C1C=CC(S)NC1=C,11.1
C=C1C=CC([S-])[NH+]=C1C,21.7
C=C1C=CC([S-])[NH2+]C1=C,36.3